Loss of propene, calculated (gas phase, electronic energies; products apart; closed-shell steps only)

(barrier, reaction energy; kJ/mol)
C=CCSC(C)NC | C=CC.CNC(C)=S | 167 ± 2 | -11 ± 2
CCCS/C(C)=C/CCl | C=CC.CC(=S)CCCl | 195 ± 3 | 85 ± 3
CC(C)OC(=O)O | C=CC.O=C(O)O | 199 ± 1 | 80 ± 1
C=CC(C)(CO)C(C)C | C/C=C(/C)CO.C=CC | 246 ± 2 | 93 ± 2
C=CC(C)(CO)C(C)C | C/C=C(\C)CO.C=CC | 255 ± 2 | 89 ± 2
C=CCC[SiH](C)CF | C=CC.C=[Si](C)CF | 278 ± 2 | 175 ± 2
C/C(O)=C/PNOC(C)C | C/C(O)=C/PNO.C=CC | 300 ± 3 | 114 ± 3
CCCOC/C(C)=C(\C)Br | C/C(Br)=C(/C)CO.C=CC | 306 ± 3 | 67 ± 3
C=CC[C@]1(C)O[C@@]1(Cl)C(C)=N | C=C1OC1(Cl)C(C)=N.C=CC | 309 ± 3 | 155 ± 3
CC(C)NC=O | C=CC.NC=O | 348 ± 2 | 92 ± 2